Computed reactions and their energies (electronic energies, gas phase; products apart; ±2 kJ/mol)

C=CC/C(S)=N/CO
* C=CCC(=S)N=C.O, reaction energy 56 kJ/mol  (loss of water)
* C=CC.OCN=C=S, reaction energy 29 kJ/mol  (loss of propene)
* OC/N=C1/CCCS1, reaction energy -90 kJ/mol
* C=C/C=C(\S)NCO, reaction energy 10 kJ/mol  ([1,3] hydrogen shift)